Easiest reactions found, calculated (gas phase, no zero-point energy; products apart; from a machine-learned potential)

{"reactant": "CC(C)C(=O)C1=CS1", "reactions_kcal_mol": [{"product": "CC(C)C(=C=O)C=S", "barrier": 28.7, "reaction_energy": -34.4, "error": 0.6}, {"product": "CC(C)C(=O)C=C=S", "barrier": 30.9, "reaction_energy": -33.8, "error": 2.1}, {"product": "CC(C)C1=[O+]C=C1[S-]", "barrier": 37.0, "reaction_energy": 31.4, "error": 2.1, "type": "[1,4] shift of a group"}, {"product": "C=CC.O=C=C1CS1", "barrier": 47.1, "reaction_energy": 14.4, "error": 0.6, "type": "loss of propene"}, {"product": "CC(C)=C(O)C1=CS1", "barrier": 71.8, "reaction_energy": 6.1, "error": 0.6, "type": "[1,3] hydrogen shift"}]}

* * *

{"reactant": "O=C(/C=C(\\[O-])Cc1ccncc1)CO", "reactions_kcal_mol": [{"product": "O=C(CO)[C@@H]1C(=O)CC2=C[CH-]N=C[C@@H]21", "barrier": 51.8, "reaction_energy": 48.8, "error": 1.2, "type": "ring closure (ring of 5)"}, {"product": "C=C([O-])C(O)C(=O)Cc1ccncc1", "barrier": 95.0, "reaction_energy": 20.1, "error": 2.4, "type": "[1,3] shift of a group"}, {"product": "O=C/C(CO)=C(/[O-])Cc1ccncc1", "barrier": 131.2, "reaction_energy": 2.8, "error": 1.0}]}

* * *

{"reactant": "O=C=C1N=NCC2SNN12", "reactions_kcal_mol": [{"product": "N=[N+]1C(=C=O)N=NCC1[S-]", "barrier": 23.9, "reaction_energy": -1.2, "error": 2.1, "type": "ring opening"}, {"product": "N=[S+]C1CN=NC(=C=O)[N-]1", "barrier": 24.9, "reaction_energy": -0.6, "error": 2.1, "type": "ring opening"}, {"product": "O=C=C1N=NCC=[N+]1N[S-]", "barrier": 31.1, "reaction_energy": 10.3, "error": 0.8, "type": "ring opening"}, {"product": "O=C=C1[N-]NCC2SN=[N+]12", "barrier": 40.0, "reaction_energy": 22.9, "error": 2.1, "type": "hydrogen shift"}, {"product": "O=C1[C@@H]2N1N=C[C@H]1SNN21", "barrier": 52.4, "reaction_energy": 11.6, "error": 0.7}, {"product": "O=CC1=NN=CC2SNN12", "barrier": 54.8, "reaction_energy": -13.0, "error": 0.7, "type": "[1,5] hydrogen shift"}, {"product": "C1=NNS1.C=NN=C=C=O", "barrier": 57.3, "reaction_energy": 37.7, "error": 0.7, "type": "retro-[4+2] cycloaddition"}]}